Calculated reactions, lowest barriers found (gas phase, electronic energies; reactants and products apart; closed-shell steps only)

Start: C[C@H]1C[C@H](C)[C@H](C(=O)Br)C1
* Br.C[C@@H]1CC(=C=O)[C@@H](C)C1, Ea = 38.5 ± 0.7 kcal/mol, ΔE +30.7 ± 0.7 kcal/mol  (loss of hydrogen bromide)
* C=CCC(C)C/C=C(/O)Br, Ea = 64.0 ± 0.7 kcal/mol, ΔE +38.3 ± 0.7 kcal/mol
* C=C(C)CC(C)/C=C(\O)Br, Ea = 74.1 ± 0.7 kcal/mol, ΔE +34.2 ± 0.7 kcal/mol
* C/C=C(\CC(C)C)C(=O)Br, Ea = 106.9 ± 0.7 kcal/mol, ΔE +12.3 ± 0.7 kcal/mol

---

Start: C=C(Cl)C1(P)CO1
* C=C(Cl)C(=P)CO, Ea = 48.0 ± 0.5 kcal/mol, ΔE -14.2 ± 0.5 kcal/mol
* C=C(Cl)C(P)C=O, Ea = 48.9 ± 2.1 kcal/mol, ΔE -21.2 ± 0.5 kcal/mol
* PC1=C(Cl)CCO1, Ea = 53.0 ± 0.5 kcal/mol, ΔE -22.1 ± 0.5 kcal/mol  ([1,3] shift of a group)
* C[C@]1(Cl)P[C@@]12CO2, Ea = 58.4 ± 2.1 kcal/mol, ΔE +4.7 ± 0.5 kcal/mol
* C=C1OCC1(P)Cl, Ea = 68.9 ± 0.5 kcal/mol, ΔE -4.6 ± 0.5 kcal/mol
* C=C1COC1(P)Cl, Ea = 79.8 ± 0.5 kcal/mol, ΔE -1.5 ± 0.5 kcal/mol

---

Start: C=C(NSC)C(C)F
* C=S.CC(=N)C(C)F, Ea = 42.3 ± 0.6 kcal/mol, ΔE +14.4 ± 0.6 kcal/mol
* CC/C(=[NH+]\[S-])C(C)F, Ea = 57.6 ± 0.6 kcal/mol, ΔE -1.7 ± 0.6 kcal/mol  ([1,4] shift of a group)
* C=CC(=C)NSC.F, Ea = 58.2 ± 0.6 kcal/mol, ΔE +14.4 ± 0.6 kcal/mol  (loss of hydrogen fluoride)
* CS/N=C(/C)C(C)F, Ea = 61.0 ± 0.6 kcal/mol, ΔE -6.5 ± 0.6 kcal/mol  ([1,3] hydrogen shift)

---

Start: C=CC=C.COS(=O)(=O)OC[SiH3]
* C/C=C\C[SiH2]COS(=O)(=O)OC, Ea = 35.8 ± 0.8 kcal/mol, ΔE -29.7 ± 0.8 kcal/mol  (addition)
* C=C=CCS(=O)(O)(OC)OC[SiH3], Ea = 92.8 ± 0.9 kcal/mol, ΔE +68.3 ± 0.9 kcal/mol  (addition)

---

Start: C=CC(=C)OC.COS(=O)(=O)OC
* C=CC1(OC)CO1.COS(=O)OC, Ea = 101.3 ± 1.2 kcal/mol, ΔE +30.7 ± 0.9 kcal/mol

---

Start: C=CN(C)C.COS(=O)(=O)OC
* C=C(N(C)C)S(=O)(O)(OC)OC, Ea = 87.8 ± 0.9 kcal/mol, ΔE +52.3 ± 0.8 kcal/mol  (addition)
* C=CN(C)CS(=O)(O)(OC)OC, Ea = 101.7 ± 0.8 kcal/mol, ΔE +41.0 ± 0.8 kcal/mol  (addition)

---

Start: COS(=O)(=O)OC.N
* CO.COS(N)(=O)=O, Ea = 61.1 ± 0.6 kcal/mol, ΔE +5.0 ± 0.6 kcal/mol
* COS(N)(=O)(O)OC, Ea = 61.6 ± 0.6 kcal/mol, ΔE +48.5 ± 0.6 kcal/mol  (addition)
* C.[NH3+]COS(=O)(=O)[O-], Ea = 76.9 ± 0.6 kcal/mol, ΔE -6.2 ± 0.6 kcal/mol

---

Start: COS(=O)(=O)OC[N+](=O)[O-].Nc1ccccc1
* COS(=O)(=O)OCN1O[C@H]2C=CC=C[C@@]2(N)O1, Ea = 44.6 ± 1.2 kcal/mol, ΔE +22.1 ± 1.2 kcal/mol  ([3+2] cycloaddition)
* COS(=O)(=O)OCN1O[C@@H]2C=C(N)C=C[C@@H]2O1, Ea = 45.3 ± 1.2 kcal/mol, ΔE +22.6 ± 1.3 kcal/mol  ([3+2] cycloaddition)